Computed reactant, transition state and product (gas phase, electronic energies; ±0.6 kcal/mol)

C=C/C(=C/C(C)C)NO → CC(C)C1CC=C1NO (ring closure (ring of 4))

Reactant (Å):
C 1.528 -1.219 -2.629
C 0.339 -0.693 -2.324
C -0.032 -0.213 -0.983
C 0.380 -0.810 0.147
C 0.123 -0.372 1.569
C 0.680 1.023 1.858
C -1.354 -0.453 1.955
N -0.919 0.912 -0.906
O -0.750 1.743 -2.065
H 1.737 -1.588 -3.622
H 2.319 -1.279 -1.893
H -0.410 -0.582 -3.097
H 0.947 -1.723 0.014
H 0.662 -1.077 2.207
H 0.153 1.769 1.267
H 0.550 1.266 2.914
H 1.741 1.080 1.623
H -1.770 -1.434 1.731
H -1.478 -0.265 3.022
H -1.930 0.298 1.415
H -1.877 0.592 -0.989
H -0.363 2.540 -1.694

Transition state (Å), 37.7 kcal/mol above it:
C 1.641 -0.756 -1.768
C 0.385 -0.321 -2.279
C -0.390 -0.147 -1.164
C 0.222 -0.908 -0.110
C 0.303 -0.502 1.342
C 1.195 0.724 1.527
C -1.076 -0.247 1.961
N -1.497 0.705 -0.975
O -1.956 1.195 -2.232
H 2.253 -1.490 -2.288
H 2.186 -0.112 -1.096
H 0.098 -0.238 -3.317
H 0.298 -1.966 -0.313
H 0.756 -1.339 1.879
H 0.817 1.560 0.936
H 1.221 1.029 2.573
H 2.216 0.517 1.209
H -1.762 -1.073 1.771
H -0.985 -0.125 3.041
H -1.509 0.667 1.557
H -2.285 0.199 -0.590
H -1.858 2.145 -2.141

Product (Å), at 0.9 kcal/mol:
C 1.379 -1.050 -1.199
C 0.605 -0.079 -2.069
C -0.421 -0.019 -1.211
C 0.181 -0.965 -0.194
C 0.462 -0.427 1.206
C 1.077 0.967 1.183
C -0.814 -0.425 2.040
N -1.614 0.697 -1.131
O -1.960 1.223 -2.409
H 1.536 -2.044 -1.620
H 2.323 -0.684 -0.792
H 0.796 0.372 -3.029
H -0.358 -1.916 -0.116
H 1.175 -1.115 1.672
H 0.367 1.689 0.781
H 1.343 1.279 2.193
H 1.978 1.007 0.570
H -1.252 -1.422 2.099
H -0.618 -0.083 3.056
H -1.553 0.250 1.603
H -2.382 0.096 -0.859
H -1.977 2.171 -2.252

Bond lengths, start to saddle to product (Å; atoms in order): C1-C4 3.03, 2.19, 1.57


O=C[C@@H]1C[C@@H]1CCl → O/C=C\C/C=C/Cl

Reactant (Å):
O 2.108 0.334 0.606
C 1.687 -0.446 -0.219
C 0.392 -0.293 -0.918
C -0.285 1.055 -0.891
C -0.865 -0.057 -0.089
C -0.789 -0.018 1.402
Cl -0.719 -1.679 2.072
H 2.270 -1.342 -0.488
H 0.262 -0.917 -1.790
H -0.800 1.374 -1.783
H 0.257 1.818 -0.350
H -1.746 -0.542 -0.484
H -1.674 0.448 1.824
H 0.102 0.498 1.746

Transition state (Å), 38.1 kcal/mol above it:
O 1.713 0.262 0.865
C 1.635 -0.299 -0.290
C 0.602 -0.049 -1.167
C -0.504 0.911 -0.855
C -1.019 -0.144 0.043
C -0.738 -0.089 1.415
Cl -1.200 -1.482 2.381
H 2.355 -1.079 -0.534
H 0.518 -0.658 -2.057
H -1.129 1.144 -1.709
H -0.177 1.803 -0.329
H -1.499 -1.005 -0.398
H -0.937 0.849 1.923
H 0.582 0.065 1.351

Product (Å), at 5.7 kcal/mol:
O 1.939 -0.366 0.756
C 1.844 -0.276 -0.595
C 0.787 0.132 -1.302
C -0.524 0.597 -0.721
C -1.069 -0.324 0.334
C -1.369 0.085 1.564
Cl -1.997 -0.974 2.774
H 2.764 -0.578 -1.075
H 0.904 0.147 -2.375
H -1.256 0.664 -1.528
H -0.430 1.605 -0.307
H -1.209 -1.365 0.069
H -1.252 1.105 1.899
H 1.070 -0.222 1.146

Changing bonds at start, saddle and product (Å; atoms numbered as listed): C3-C5 1.52, 2.02, 2.52; C6-H14 1.08, 1.33, 2.49; O1-H14 2.31, 1.25, 0.96